Calculated relative energies of isomers, kJ/mol (electronic energies, gas phase; best shapes found; machine-learned potential, ±2 kJ/mol)

isomer,energy
CC(=S)C(C)CBr,0
CC(=S)CCCBr,4
C=C(S)CCCBr,16
C=CC(C)(S)CBr,25
C[C@@]1(S)C[C@H]1CBr,49

isomer,energy
CCC/C(=C\N)C(O)(F)Cl,0
CCC/C(=C(/F)Cl)C(N)O,56
CCC[C@@]1([C@@H](F)Cl)O[C@H]1N,85

isomer,energy
C=C1CNC1C(=O)Cl,0
C=C1CN[C@@H]2O[C@]12Cl,23
C[C@@]12CN1[C@H]2C(=O)Cl,64
C=C1CN/C1=C(/O)Cl,68
C#CCN/C=C(\O)Cl,111

isomer,energy
Cc1cc(F)c(C)o1,0
CC#CC(F)C(C)=O,121
CC#C/C(F)=C(/C)O,140
C=C(O)C(F)C#CC,168
CC1=C=C(F)C(C)O1,231
CC1=C=CC(C)(F)O1,256
C=C=C1[C@@H](F)[C@]1(C)O,258

isomer,energy
O=C1CCC(=O)OC(=O)N1,0
O=C1NC2(CC2)OC(=O)O1,107
O=C1OC(O)=NC2(CC2)O1,148

isomer,energy
CC(O)NC=S,0
NC(S)CC=O,42
NC(O)CC=S,65
O[C@@H]1C[C@@H](S)N1,94